Computed reactions, easiest found (electronic energies, gas phase; products apart; from a machine-learned potential, ±3 kJ/mol)

Reactions of CC/C(=C/O)[SiH2]C(N)N

| product | reaction energy (kJ/mol) | barrier (kJ/mol) | kind |
|---|---|---|---|
| CC/C(=C/O)[SiH](N)CN | -127 | 178 |  |
| CC/C(=C/O)[SiH2]C=N.N | +58 | 229 | loss of ammonia |
| CCC(C=O)[SiH2]C(N)N | -29 | 234 | [1,3] hydrogen shift |